Computed reactions and their energies (electronic energies, gas phase; products apart; closed-shell steps only; from a machine-learned potential, ±0.6 kcal/mol)

Reactions of C[C@@H]1CCN=C[C@@H]1S

| product | reaction energy (kcal/mol) | kind |
|---|---|---|
| C[C@@H]1CCN[C@@H]2S[C@H]12 | 1.6 |  |
| CC1C=CN=CC1.S | 18.2 | loss of hydrogen sulfide |
| [C-]#[N+]CCC(C)CS | 17.9 |  |
| CCCC/N=C\C=S | 21.8 |  |